Easiest reactions found, calculated (electronic energies, gas phase; reactants and products apart; closed-shell steps only; machine-learned potential)

From C=C(Cl)CC(=N)CS
- C=C(C)Cl.N#CCS: Ea = 1.87 ± 0.02 eV, ΔE 0.39 ± 0.02 eV
- CC1(Cl)CC(=N)CS1: Ea = 2.23 ± 0.09 eV, ΔE -0.81 ± 0.02 eV
- C[C@]1(Cl)CC(=N)[C@H]1S: Ea = 2.53 ± 0.09 eV, ΔE 0.00 ± 0.02 eV
- C=C=CC(=N)CS.Cl: Ea = 3.12 ± 0.02 eV, ΔE 1.21 ± 0.02 eV
- C=C(C)Cl.N=C1CS1: Ea = 3.28 ± 0.02 eV, ΔE 1.19 ± 0.02 eV
- CC1(Cl)CC(CS)=N1: Ea = 3.89 ± 0.02 eV, ΔE 0.16 ± 0.02 eV
- SCC1=NCC(Cl)C1: Ea = 4.07 ± 0.02 eV, ΔE -0.66 ± 0.02 eV

---

From CC(=O)C(=O)O/C=N\N
- CC(=O)C(=O)O.[C-]#[N+]N: Ea = 1.87 ± 0.03 eV, ΔE 1.11 ± 0.03 eV

---

From CC1COPC1.C[S+]=C=C(N)[O-]
- CS[C@H](C(N)=O)P1C[C@H](C)CO1: Ea = 0.13 ± 0.04 eV, ΔE -3.08 ± 0.04 eV
- CS[C@H](C(N)=O)P1C[C@@H](C)CO1: Ea = 0.19 ± 0.04 eV, ΔE -3.11 ± 0.04 eV
- CS[C@](C)(C(N)=O)[C@@H]1COPC1: Ea = 3.09 ± 0.04 eV, ΔE -2.75 ± 0.04 eV

---

From C#C/C=C1/COC(CCC)O1
- C#CC1CC1=O.CCCC=O: Ea = 2.54 ± 0.02 eV, ΔE 1.66 ± 0.02 eV
- C=C1C=C=CO1.CCCC=O: Ea = 3.65 ± 0.09 eV, ΔE 2.27 ± 0.02 eV
- C#C/C=C(/C=O)OCCCC: Ea = 4.07 ± 0.09 eV, ΔE 0.31 ± 0.02 eV

---

From CC1(F)CNOC1
- CC(F)(C=O)CN: Ea = 2.40 ± 0.09 eV, ΔE -1.43 ± 0.02 eV
- C=C1CNOC1.F: Ea = 2.53 ± 0.02 eV, ΔE 0.83 ± 0.02 eV
- CC1=CONC1.F: Ea = 2.65 ± 0.02 eV, ΔE 0.61 ± 0.02 eV
- CC1=CNOC1.F: Ea = 2.77 ± 0.02 eV, ΔE 0.70 ± 0.02 eV
- C[C@H]1CON[C@H]1F: Ea = 3.54 ± 0.02 eV, ΔE -0.02 ± 0.02 eV

---

From CCC[C@H](C)[Si@](C)(N)O
- C.CCCC(C)[Si](N)=O: Ea = 2.68 ± 0.03 eV, ΔE 1.43 ± 0.03 eV
- CCCCC.C[Si](N)=O: Ea = 2.73 ± 0.03 eV, ΔE 1.39 ± 0.03 eV
- C.CCCC(C)[Si](=N)O: Ea = 3.35 ± 0.03 eV, ΔE 2.09 ± 0.03 eV
- C=[Si](N)O.CCCCC: Ea = 4.04 ± 0.03 eV, ΔE 2.31 ± 0.03 eV

---

From O=C=C1SPC1F
- O=C(F)C1=CPS1: Ea = 1.87 ± 0.02 eV, ΔE -1.20 ± 0.02 eV
- O=C1PS/C1=C\F: Ea = 1.90 ± 0.09 eV, ΔE -0.54 ± 0.02 eV
- [O+]#C/C([S-])=C/PF: Ea = 1.91 ± 0.02 eV, ΔE -0.32 ± 0.02 eV
- F.O=C=C1C=PS1: Ea = 1.94 ± 0.02 eV, ΔE -0.14 ± 0.02 eV
- O=C1S[C@]12P[C@H]2F: Ea = 2.01 ± 0.02 eV, ΔE 0.63 ± 0.02 eV
- O=C=C1C(F)[PH]1=S: Ea = 2.14 ± 0.09 eV, ΔE 0.21 ± 0.02 eV

---

From C=C1CC(=O)C=NN1
- C=C1C=C([O-])C=N[NH2+]1: Ea = 2.72 ± 0.02 eV, ΔE 1.73 ± 0.02 eV
- C=C1CC([O-])=C[NH+]=N1: Ea = 2.72 ± 0.02 eV, ΔE 0.58 ± 0.02 eV
- C=C1C=C(O)C=NN1: Ea = 2.83 ± 0.03 eV, ΔE 0.07 ± 0.02 eV
- CC1=NN=CC(=O)C1: Ea = 2.89 ± 0.02 eV, ΔE 0.16 ± 0.03 eV
- C=C1C=C([O-])CN=[NH+]1: Ea = 3.14 ± 0.03 eV, ΔE 1.73 ± 0.09 eV
- C=C1CC(O)=CN=N1: Ea = 3.40 ± 0.03 eV, ΔE 0.78 ± 0.03 eV
- C=C1CC([O-])=C=[NH+]N1: Ea = 3.76 ± 0.02 eV, ΔE 1.96 ± 0.02 eV